[1,3] hydrogen shift, calculated barrier and reaction energy (electronic energies, gas phase; closed-shell steps only; ±0.03 eV)

barrier, reaction energy in eV
CC[C@H]1[BH2-]OC(=[SH+])[C@@H]1C>>CC[C@H]1[BH2-][OH+]C(=S)[C@@H]1C  1.60  0.47
CCC[C@H](Cl)N(C)[C@@]1(O)NS1>>CCCC(Cl)[NH+](C)C1([O-])NS1  1.71  1.01
CCC(COC)/C(O)=C(/N)S>>CCC(COC)/C(O)=C(/[NH3+])[S-]  1.72  0.82
C[C@H](N)/C(=C/N)[C@H](N)N=O>>CC(N)C(=C/N)/C(N)=N\O  2.77  -0.81
CC[C@H](C(N)=O)[C@H](C)[C@@H](C)F>>CC/C(=C(/N)O)[C@H](C)[C@@H](C)F  2.98  1.03
CC1=C2C(=O)CSC12>>CC1=C2C(O)=CSC12  3.10  0.59